Calculated reactions (electronic energies, gas phase; relative to separate molecules; machine-learned potential, ±0.5 kcal/mol)

reactant: CCO.[SiH3]C1=CC1
product: CCO[C@@H]1C[C@H]1[SiH3]
barrier: 37.9 kcal/mol

reactant: CCO.[SiH3]C1=CC1
product: CCOC1([SiH3])CC1
barrier: 43.7 kcal/mol

reactant: CCO.[SiH3]C1=CC1
product: CC[C@@H]1C[C@@]1(O)[SiH3]
barrier: 71.5 kcal/mol


reactant: F.N#CCC1=CC1
product: N#CCC1(F)CC1
barrier: 42.0 kcal/mol

reactant: F.N#CCC1=CC1
product: N#CC[C@@H]1C[C@H]1F
barrier: 44.4 kcal/mol

reactant: F.N#CCC1=CC1
product: N=C(F)CC1=CC1
barrier: 46.6 kcal/mol